[1,5] shift of a group, calculated barrier and reaction energy (gas phase, no zero-point energy; closed-shell steps only)

(barrier, reaction energy; kcal/mol)
CC1=CC=C(Cl)C1N=C=O → CC1(N=C=O)C=CC(Cl)=C1: 47.3 ± 0.8, +1.3 ± 0.7
C=CC1=C(OC)COC(=S)S1 → CC/C=C1/SC(=S)OCC1=O: 53.7 ± 2.2, -20.0 ± 0.8
ClC/C=C/c1ccc(Cl)cc1 → C=C/C=C1/C=CC(Cl)=CC1Cl: 54.8 ± 2.1, +27.0 ± 0.8
CC1(Cl)N=CC=C1Cl → Cn1ccc(Cl)c1Cl: 55.7 ± 0.6, -5.9 ± 0.6
CC1(Cl)N=CC=C1Cl → Cc1c(Cl)ccn1Cl: 49.9 ± 0.6, +15.1 ± 0.6
C=C=C(C)/N=N\C(C)=C(\C)O → C=C=C=N/N=C(/C)C(C)(C)O: 71.5 ± 0.8, +1.6 ± 0.8
BCNC/C=C\N=C → BCNC/N=C\C=C: 25.4 ± 0.6, -2.7 ± 0.6
C=C(O)/C(S)=C(/C)CF → C=C(C)/C(S)=C(/O)CF: 56.1 ± 0.6, -1.6 ± 0.6
CC1(Cl)N=CC=C1Cl → CC1(Cl)C=CN=C1Cl: 45.9 ± 0.6, +1.9 ± 0.6
CN(C=S)/C=C(\C#N)CS → C/N=C/C(=C=NC=S)CS: 71.4 ± 0.7, +33.9 ± 0.7